Computed reactions, easiest found (electronic energies, gas phase; products apart; from a machine-learned potential, ±0.6 kcal/mol)

O=C(O)N(c1ccco1)C(F)F
→ FC(F)/N=C1/CC=CO1.O=C=O: barrier 36.1 kcal/mol, ΔE -2.0 kcal/mol
→ FC(F)Nc1ccco1.O=C=O: barrier 44.8 kcal/mol, ΔE -6.7 kcal/mol
→ FC(F)/N=C1\CC=CO1.O=C=O: barrier 47.3 kcal/mol, ΔE -1.2 kcal/mol
→ C=C=CC(=O)N(C(=O)O)C(F)F: barrier 87.6 kcal/mol, ΔE 18.0 kcal/mol


C#CCN(C(=O)O)c1ccccc1
→ C=C=CC1C=CC=C/C1=N\C(=O)O: barrier 49.2 kcal/mol, ΔE 23.2 kcal/mol


O=C(O)NC1CC1
→ NC1CC1.O=C=O: barrier 43.3 kcal/mol, ΔE 3.7 kcal/mol
→ OC(O)=NC1CC1: barrier 52.0 kcal/mol, ΔE 18.9 kcal/mol
→ O.O=C=NC1CC1: barrier 58.4 kcal/mol, ΔE 23.2 kcal/mol
→ C=CCOC(=N)O: barrier 70.1 kcal/mol, ΔE 16.8 kcal/mol
→ C1=CC1.N=C(O)O: barrier 78.9 kcal/mol, ΔE 63.8 kcal/mol
→ N=C(O)OC1CC1: barrier 86.8 kcal/mol, ΔE 24.0 kcal/mol


O=C(O)NC(F)(F)F
→ NC(F)(F)F.O=C=O: barrier 46.4 kcal/mol, ΔE -5.8 kcal/mol
→ OC(O)=NC(F)(F)F: barrier 48.9 kcal/mol, ΔE 13.3 kcal/mol
→ O.O=C=NC(F)(F)F: barrier 56.0 kcal/mol, ΔE 22.0 kcal/mol
→ F.O=C(O)N=C(F)F: barrier 63.7 kcal/mol, ΔE 27.7 kcal/mol
→ N=C(F)F.O=C(O)F: barrier 72.7 kcal/mol, ΔE 27.3 kcal/mol
→ N=C(O)OC(F)(F)F: barrier 88.4 kcal/mol, ΔE 21.1 kcal/mol